Easiest reactions found, calculated (gas phase, no zero-point energy; reactants and products apart; closed-shell steps only)

product, barrier, reaction energy (kcal/mol)

Start: OC1=C(O)SC(=S)C1
OC(=S)/C(O)=C\C=S	46.0 ± 0.6	1.4 ± 0.6
OC(=S)C(O)C=C=S	53.7 ± 0.6	13.2 ± 0.6
O=C=C(O)CC(=S)S	67.6 ± 0.6	21.9 ± 0.6
O=C1SC(=S)CC1O	67.7 ± 0.6	-17.1 ± 0.6

---

Start: C=CC(=S)C=C.CC(S)SC=O
C=CC1=CCO[C@H](S[C@@H](C)S)S1	17.1 ± 0.8	-13.7 ± 0.8
C=C/C(S)=C/CC(=O)SC(C)S	28.8 ± 0.8	-26.9 ± 0.8
C=C=C(C=C)S[C@H](O)S[C@@H](C)S	42.8 ± 0.8	8.9 ± 0.8
C=C/C(S)=C/CCC(S)SC=O	50.6 ± 0.8	-18.8 ± 0.8

---

Start: C=C(/C=C/OC)C[SiH3]
COC1C=C(C[SiH3])C1	38.8 ± 0.6	11.3 ± 0.6
C/C(=C/C1CO1)C[SiH3]	96.5 ± 0.6	5.8 ± 0.6

---

Start: C#CCC(C)C1(C)CC1
C=C=C.C=CC1(C)CC1	60.0 ± 0.4	24.3 ± 0.4
C#CC/C(C)=C(/C)CC	78.4 ± 2.0	-5.2 ± 0.4
C#CCC(C)C(=C)CC	78.8 ± 2.0	-4.8 ± 0.4
C=C1CC1(C)C1(C)CC1	101.1 ± 0.4	2.9 ± 0.4

---

Start: CP1CC(C)(CO)N1
CP1CC(C)(N)CO1	38.2 ± 0.6	-20.0 ± 0.6
C=PCC(C)(N)CO	52.9 ± 0.6	13.8 ± 0.6
C=PC.CC(=N)CO	58.9 ± 0.6	27.2 ± 0.6
C=O.CC1CP(C)N1	100.1 ± 0.6	22.5 ± 0.6

---

Start: OC#CC[C@@]12CC[C@@H]1CC2
O=C=CC[C@@]12CC[C@@H]1CC2	60.9 ± 0.4	-29.6 ± 0.4
C1=C2CCC2C1.C=C=CO	62.9 ± 0.5	45.4 ± 0.4
C=C.OC#CCC1=CCC1	67.1 ± 2.0	25.1 ± 0.4
CCC1CC/C1=C\C#CO	93.0 ± 0.4	-8.4 ± 0.4

---

Start: C=C(C)OC(C)(Cl)OC
C=C(Cl)OC.CC(C)=O	48.2 ± 0.7	9.3 ± 0.6
C=C(C)Cl.COC(C)=O	53.7 ± 0.7	-9.9 ± 0.6
C=C(C)O.C=C(Cl)OC	60.8 ± 0.6	20.3 ± 0.6
C=C(C)OC(C)=O.CCl	61.6 ± 0.6	-9.6 ± 0.6
CC(=O)Cl.CCC(C)=O	68.9 ± 0.7	-21.6 ± 0.6
C=C(C)OC(C)Cl.C=O	93.5 ± 2.1	13.6 ± 0.6

---

Start: BO[C@H](N)[C@@H](C)S
C[C@H]1SBO[C@@H]1N.[H][H]	27.8 ± 0.5	-11.9 ± 0.5
BO.CC(S)C=N	48.0 ± 0.5	15.2 ± 0.5
N[C@H]1OBC[C@H]1S.[H][H]	48.9 ± 0.5	11.0 ± 0.5
BO.C/C(S)=C\N	53.1 ± 0.5	15.4 ± 0.5
BO/C(N)=C/C.S	77.3 ± 2.1	20.6 ± 0.5

---

Start: C=CC1=C(C)C(=S)O1
C=CC(=O)C(C)=C=S	7.8 ± 0.6	-15.5 ± 0.6
C=CC#CC.O=C=S	40.3 ± 0.6	-12.6 ± 0.6
C=C1C(=S)O/C1=C/C	45.1 ± 0.6	-4.3 ± 0.6

---

Start: OCOC(F)=C=C=S
C=O.O=C(F)C=C=S	16.9 ± 0.6	-10.7 ± 0.6
O=C=C=C=S.OCF	49.0 ± 0.6	-6.4 ± 0.6
FC#CC=S.O=CO	63.3 ± 0.6	23.6 ± 0.6
OCOC#CC(F)=S	65.2 ± 0.6	15.8 ± 0.6

---

Start: CN[C@H]1C(SC)=C[C@@H](C)[Si@@H]1S
C=N.CSC1=C[Si@@H](S)[C@H](C)C1	50.6 ± 0.8	9.6 ± 0.8

---

Start: C=CCC(N)(O)SC
C=CCC(N)=O.CS	29.0 ± 0.6	-1.9 ± 0.6
C=CCC(=O)SC.N	39.3 ± 0.6	0.3 ± 0.6
C=CC.CSC(N)=O	43.6 ± 0.6	-5.7 ± 0.6
C=CC.CSC(=N)O	51.3 ± 0.6	10.3 ± 0.6
C=CCC(=N)SC.O	52.0 ± 0.6	8.0 ± 0.6